[1,3] hydrogen shift, calculated (electronic energies, gas phase; closed-shell steps only)

(barrier, reaction energy; kcal/mol)
CN(C)C(S)(CN)CON | C[NH+](C)C([S-])(CN)CON | 25.6 ± 0.7 | +5.5 ± 0.7
O=C(CCC(=O)C(F)F)c1ccccc1 | O=C(C/C=C(/O)C(F)F)c1ccccc1 | 75.0 ± 1.1 | +11.8 ± 1.1
CC1(C)[C@H]2C(=S)CO[C@]21Br | CC1(C)[C@H]2C(S)=CO[C@]21Br | 63.6 ± 0.7 | +0.7 ± 0.7
CC1=CC(=O)CO1 | CC1=C=C(O)CO1 | 78.9 ± 0.3 | +53.4 ± 0.3
C/C(O)=[O+]/CC(C)C | C=C([OH2+])OCC(C)C | 86.3 ± 0.4 | +46.9 ± 0.3
O=CCCC(=O)B(O)O | O=CC/C=C(\O)B(O)O | 72.4 ± 0.7 | +4.0 ± 0.6
CNC(=N)C(=O)C(Cl)Cl | C/N=C(/N)C(=O)C(Cl)Cl | 54.9 ± 0.6 | +8.1 ± 0.6
CCC(=O)CCC=O | CC/C(O)=C/CC=O | 73.4 ± 0.3 | +10.0 ± 0.3
C=CCC(=O)CCC(C)=O | C=C/C=C(\O)CCC(C)=O | 70.1 ± 0.4 | +7.1 ± 0.4
COC(=O)CCC(=O)Br | COC(=O)C/C=C(\O)Br | 81.5 ± 0.6 | +20.8 ± 0.6
CCC(=S)C/C=C/SN | CC/C(S)=C/C=C/SN | 58.9 ± 0.6 | -2.1 ± 0.6
O=C(F)CCC(=O)S | O=C(F)CCC(O)=S | 32.4 ± 0.6 | +4.4 ± 0.6
O=CCCC(=O)C(F)(F)F | O=C(C/C=C/O)C(F)(F)F | 71.6 ± 0.7 | +9.8 ± 0.7
C=C1NCC[C@]1(F)[C@@H](F)CO | [CH-]=C1[NH2+]CC[C@]1(F)[C@@H](F)CO | 79.2 ± 0.8 | +67.2 ± 0.8
COC(=O)CCC(=O)[SiH3] | COC(=O)C/C=C(/O)[SiH3] | 69.0 ± 0.7 | +7.7 ± 0.6